Calculated relative energies of isomers, kcal/mol (gas phase, electronic energies; best shapes found; machine-learned potential, ±0.6 kcal/mol)

CC1=CCC(C)NC1=O < CC1=CCC(N)CC1=O < C=CC/C=C(/C)C(=N)O ≈ CC1=CC[C@@H]2C[C@@]1(O)N2 < C=C[C@@H](C)[C@@]1(O)CC=N1
0, 12, 34, 34, 52

---

CNC/C(N)=C/C#N < CNCC(=N)CC#N < CN1CC1(N)CC#N < CNCC(=N)C=C=N < CN/C=C(/[NH3+])[CH-]C#N
0, 7, 20, 29, 53

---

C[C@@]1(Cl)C[C@@H](N)CO1 < C=C(N)CC(C)(O)Cl < C/C(Cl)=C/C(N)CO < C=C(Cl)CC(N)CO
0, 1, 13, 18

---

CCC(=O)C(N)CCN < CCC1(CCCN)NO1 < CC/C(=C/CCN)ON
0, 49, 51

---

CN(C)[SiH2]C=O < CN1CC(O)[SiH2]1 < CN(C)/[SiH]=C/O ≈ C[N+](C)([SiH2-])C=O
0, 5, 26, 26

---

C=C(NCC)C(C)CO ≈ CCN[C@@H]1COC[C@@H]1C < C=C([NH2+]CC)[C-](C)CO
0, 0, 55

---

C=C(C=O)C=C=O < C=C1C(=C=O)C1O < O=C=C=C1CC1O < O=C1C#CCC1O < O=C1C#CC(O)C1
0, 42, 51, 66, 68

---

C1CCSCC1 < SC1CCCC1 < C=C(S)CCC < CCCCC=S < SCC1CCC1
0, 5, 17, 18, 24

---

CC(Br)(NC#N)C1=CCCS1 < C=C(N=C=N)/C(SC)=C(/C)Br < C=C=C(SC)C(C)(Br)NC#N
0, 22, 32

---

C=C[SiH]1NC(=C)C1=O < C=C/[Si-]=[NH+]/C(=C)C=O < C=CN[Si](=C=O)C=C < O=C=C1CCC=[SiH]N1 < C=C[Si]1=C([O-])C(C)=[NH+]1
0, 9, 13, 18, 24